Isomers, calculated energies in kcal/mol (electronic energies, gas phase; best shapes found; ±0.6 kcal/mol)

| isomer | energy |
|---|---|
| CC(=O)C(O)(S)CO | 0.0 |
| C[C@]1(O)S[C@]1(O)CO | 8.6 |
| C[C@@]1(O)OC[C@@]1(O)S | 15.5 |